Isomers by computed energy, eV (gas phase, no zero-point energy; best shapes found; from a machine-learned potential)

C=CC1=CCC1(F)P < C/C=C1\C=CC1(F)P < CC=C=C/C=C(/F)P < CC(P)C1=CC=C1F
0.00, 0.13 ± 0.02, 0.21 ± 0.02, 1.63 ± 0.02

---

C[C@@H]1CC[C@H]2CON=C21 < C=C1CCC(C)/C1=N/O < CC1=C(N=O)C(C)CC1
0.00, 0.10 ± 0.09, 0.55 ± 0.09

---

COCC(C)C(=S)OC ≈ CCC(OC)C(=S)OC < COC/C(C)=C(\S)OC
0.00, 0.00, 0.73 ± 0.03

---

COC1=PCC1C < C=C(C)C(=P)OC < COC1=C(C)CP1 < CO[C@@H]1P2C[C@@]12C
0.00, 0.29 ± 0.02, 0.31 ± 0.02, 0.43 ± 0.02

---

C[C@@]1(NN)NCN[C@@]1(O)F < CC(NN)(NCN)C(=O)F < C=N[C@@](O)(F)[C@@](C)(N)NN < C=N[C@@](C)(NN)[C@](N)(O)F < C[C@@]1([N-]N)[NH2+]CN[C@@]1(O)F
0.00, 0.18 ± 0.03, 0.45 ± 0.03, 0.46 ± 0.03, 2.18 ± 0.03

---

CCC(=N)C(CC)[SiH2]C < CC/C(N)=C(\CC)[SiH2]C < CCC(=[NH2+])C(CC)[SiH-]C < C/C=C(\[NH3+])[C-](CC)[SiH2]C
0.00, 0.06 ± 0.03, 1.44 ± 0.03, 2.53 ± 0.03

---

CC(C)C[O-] < [CH2-]C(C)CO < C[C-](C)CO < CC(C)[CH-]O
0.00, 0.96 ± 0.01, 1.06 ± 0.01, 1.50 ± 0.01

---

C=C(C)C(C)/C=N/C=C\N < C=C(C)[C@@H](C)[C@H]1N/C1=C/N < C[C@H]1[C@H]2N=C2[C@H](N)C1(C)C
0.00, 1.22 ± 0.03, 1.29 ± 0.03

---

O=C/C(Cl)=C1\CS1 < ClC1=COC12CS2 < S/C=C1/OC=C1Cl
0.00, 1.03 ± 0.02, 1.13 ± 0.02

---

C/C=C1\C[NH+]([O-])OC1(C)O < C/C=C(\C[NH+]=O)C(C)([O-])O < C/C=C1\CNOOC1(C)O < C/C=C(\CNOO)C(C)=O < C=C(O)/C(=C/C)CNOO
0.00, 0.15 ± 0.03, 0.68 ± 0.03, 0.72 ± 0.03, 1.43 ± 0.03